Isomers, calculated energies in kJ/mol (gas phase, no zero-point energy; best shapes found; ±3 kJ/mol)

CC1=NCN(C)C(C)C1 < CC1=CC(C)N(C)CN1 < C=C1CC(C)N(C)CN1 < C=NC(C)C/C(C)=N/C < C=NC(C)C/C(C)=N\C < C=N[C@H](C)C[C@@H](C)N=C < C=CC/C(C)=N\CNC < C=NC(=C)CC(C)NC < CC1=CC(C)[NH+](C)C[N-]1
0, 23, 32, 66, 70, 75, 96, 97, 158

NC(O)CC1=CCBC1 < BCC(=C/C)/C=C(\N)O < BC/C(C=C)=C/C(N)O < BCC(=C/CO)/C=C/N
0, 80, 116, 120

OCC[Si](O)(Cl)/C=C/Cl < O/C=C/[Si](Cl)(Cl)CCO < O=C[Si](Cl)(CCl)CCO < OCC[Si@]1(Cl)[C@H](O)[C@H]1Cl
0, 1, 155, 269

OC[C@]1(F)SC[C@@H]2O[C@@H]21 < C=CSC(F)(C=O)CO < OC/C(F)=C/OC1CS1
0, 18, 79

C=C(C)C(Br)=C=CC < C=C(C)C#CC(C)Br < CC(C)=C=C=C(C)Br < CC(C)=C=C1CC1Br
0, 1, 25, 81

C[C@H]1C[C@@](C)(CBr)S1 < C[C@H](CBr)[C@H]1S[C@H]1C < C/C(=C\C(C)S)CBr
0, 7, 21